Calculated reactions, lowest barriers found (gas phase, electronic energies; reactants and products apart; closed-shell steps only; ±0.04 eV)

Start: C=C(OC=O)/C(C)=N\C#C[SiH3]
1. CC1=C(OC=O)CC([SiH3])=C=N1; activation energy 1.62 eV   ΔE = 0.46 eV  (ring closure (ring of 6))

Start: C=CC(F)(F)F.O=C(F)SCP
1. O=C(CC(F)C(F)(F)F)SCP; activation energy 2.60 eV   ΔE = -0.67 eV
2. O=C(F)SCPCCC(F)(F)F; activation energy 3.01 eV   ΔE = -1.30 eV  (addition)
3. O[C@@]1(F)SCPC[C@@H]1C(F)(F)F; activation energy 3.03 eV   ΔE = -1.11 eV
4. FC(F)=CCOC(F)(F)SCP; activation energy 3.08 eV   ΔE = 0.84 eV

Start: FC(F)(Cl)[C@@H]1[C@H]2CN21
1. C=C/N=C\C(F)(F)Cl; activation energy 1.74 eV   ΔE = -0.96 eV
2. F[C@@H]1[C@H]2CN2[C@]1(F)Cl; activation energy 3.52 eV   ΔE = -0.10 eV
3. F.F/C(Cl)=C1\C2CN12; activation energy 3.60 eV   ΔE = 1.48 eV  (loss of hydrogen fluoride)

Start: FOC1CC=N1.NCN1CC1Cl
1. FO[C@@H]1C[C@@H](NCN2C[C@H]2Cl)N1; activation energy 1.49 eV   ΔE = -0.95 eV  (addition)